Calculated reaction path (gas phase, electronic energies; machine-learned potential, ±0.6 kcal/mol)

N=CC(N)C#CC=C=CO → C#N.NC=C=CC=C=CO (loss of hydrogen cyanide)

Start (Å)
N 1.5 -0.5 2.1
C 0.5 0.1 2.7
C -0.6 0.8 2.0
N -1.8 0.4 2.7
C -0.6 0.7 0.6
C -0.6 0.5 -0.6
C -0.6 0.2 -2.0
C 0.4 -0.1 -2.7
C 1.5 -0.5 -3.4
O 1.9 -1.8 -3.7
H 1.3 -0.5 1.1
H 0.5 0.2 3.7
H -0.5 1.9 2.2
H -2.6 1.0 2.4
H -2.0 -0.6 2.5
H -1.6 0.4 -2.6
H 2.1 0.3 -3.9
H 1.3 -2.4 -3.3

Saddle point (Å), 40.4 kcal/mol above the start
N 1.2 -0.4 1.6
C 0.5 0.2 2.3
C -1.1 1.1 1.8
N -2.1 0.5 2.7
C -1.1 0.8 0.4
C -0.4 0.2 -0.4
C -0.3 0.0 -1.9
C 0.8 -0.4 -2.5
C 1.9 -0.7 -3.1
O 2.4 -1.9 -3.4
H 0.5 -0.3 0.3
H 0.4 0.3 3.4
H -0.8 2.1 2.0
H -2.8 1.2 2.9
H -2.5 -0.3 2.4
H -1.2 0.2 -2.4
H 2.6 0.1 -3.4
H 1.8 -2.6 -3.0

Product (Å), -0.4 kcal/mol from the start
N 2.0 -1.0 3.1
C 1.0 -0.6 3.2
C -1.2 1.3 1.7
N -1.9 0.5 2.6
C -0.5 0.9 0.7
C 0.3 0.4 -0.3
C -0.2 0.3 -1.7
C 0.6 -0.2 -2.7
C 1.4 -0.7 -3.6
O 1.5 -2.0 -4.0
H 1.3 0.1 -0.1
H -0.0 -0.2 3.4
H -1.2 2.4 1.9
H -2.7 1.0 2.9
H -2.2 -0.3 2.1
H -1.2 0.6 -1.9
H 2.0 -0.0 -4.2
H 0.9 -2.5 -3.4

Changing bonds at start, saddle and product (Å; atoms numbered as listed): N1–H11 1.02, 1.44, 3.40; C2–C3 1.52, 1.87, 3.31; C6–H11 2.76, 1.24, 1.09


C=C1C=C(N)C(Cl)C1 → C=C1C=CC(N)=C1.Cl (loss of hydrogen chloride)

Start (Å)
C -0.4 0.4 -2.5
C -0.2 0.2 -1.2
C 0.2 -1.0 -0.5
C 0.2 -0.8 0.8
N 0.5 -1.6 1.8
C -0.2 0.6 1.2
Cl 1.2 1.5 2.0
C -0.5 1.3 -0.2
H -0.2 -0.5 -3.2
H -0.7 1.3 -3.0
H 0.4 -1.9 -1.0
H 1.0 -1.2 2.6
H 1.0 -2.5 1.6
H -1.0 0.7 1.9
H -1.6 1.6 -0.2
H 0.1 2.2 -0.4

Saddle point (Å), 45.2 kcal/mol above the start
C -0.4 0.3 -2.5
C -0.4 0.2 -1.2
C 0.1 -1.0 -0.5
C 0.0 -0.8 0.9
N 0.5 -1.7 1.9
C -0.6 0.4 1.1
Cl 1.9 1.9 1.2
C -0.7 1.2 -0.1
H -0.2 -0.5 -3.2
H -0.8 1.3 -2.9
H 0.6 -1.9 -1.0
H 0.8 -1.2 2.7
H 1.1 -2.4 1.6
H -0.8 0.8 2.1
H -1.5 1.9 -0.3
H 0.3 1.7 0.1

Product (Å), +12.7 kcal/mol from the start
C -0.5 0.4 -2.5
C -0.5 0.1 -1.2
C 0.1 -1.0 -0.5
C -0.0 -0.8 0.8
N 0.3 -1.6 1.9
C -0.8 0.4 1.1
Cl 2.5 1.9 0.6
C -1.0 1.0 -0.1
H -0.1 -0.3 -3.2
H -1.0 1.3 -2.9
H 0.7 -1.8 -1.0
H 0.5 -1.2 2.8
H 1.0 -2.3 1.7
H -1.1 0.8 2.0
H -1.6 1.9 -0.3
H 1.3 1.5 0.5

Bond lengths, start to saddle to product (Å; atoms in order): C6–Cl7 1.81, 2.84, 3.63; C8–H16 1.09, 1.21, 2.47; Cl7–H16 2.71, 1.89, 1.28